Computed reactions, easiest found (gas phase, electronic energies; from a machine-learned potential, ±2 kJ/mol)

# N/C=C\C#CSCF
- N=CC=C=CSCF: Ea = 173 kJ/mol, ΔE +16 kJ/mol  ([1,5] hydrogen shift)
- NCC=C=[C-]/[S+]=C\F: Ea = 331 kJ/mol, ΔE +232 kJ/mol  ([1,6] hydrogen shift)